Easiest reactions found, calculated (electronic energies, gas phase; reactants and products apart; closed-shell steps only; from a machine-learned potential)

Reactant: C#CC(Cl)CCCc1ccccc1
Product: C=C=CCl.C=CCc1ccccc1
Barrier: 248 ± 4 kJ/mol
Reaction energy: 108 ± 4 kJ/mol

Reactant: CCC(Cl)C#N
Product: C/C=C\C#N.Cl
Barrier: 262 ± 2 kJ/mol
Reaction energy: 47 ± 2 kJ/mol

Reactant: CCC(Cl)C#N
Product: C/C=C/C#N.Cl
Barrier: 263 ± 2 kJ/mol
Reaction energy: 49 ± 2 kJ/mol

Reactant: CCC(Cl)C#N
Product: C=C.N=C=CCl
Barrier: 306 ± 2 kJ/mol
Reaction energy: 232 ± 2 kJ/mol

Reactant: CCC(Cl)C#N
Product: CCC1N=C1Cl
Barrier: 310 ± 9 kJ/mol
Reaction energy: 160 ± 2 kJ/mol

Reactant: CCC(Cl)C#N
Product: CC(C#N)CCl
Barrier: 347 ± 2 kJ/mol
Reaction energy: -14 ± 2 kJ/mol

Reactant: CCC(Cl)C#N
Product: ClC1[C]NCC1
Barrier: 375 ± 2 kJ/mol
Reaction energy: 150 ± 2 kJ/mol

Reactant: CCC(Cl)C#N
Product: C=C.N#CCCl
Barrier: 431 ± 2 kJ/mol
Reaction energy: 123 ± 2 kJ/mol

Reactant: CCC(Cl)C#N
Product: N=C1CCC1Cl
Barrier: 434 ± 2 kJ/mol
Reaction energy: 74 ± 2 kJ/mol

Reactant: CCC(Cl)C#N
Product: C[C@@H]1C(=N)[C@H]1Cl
Barrier: 479 ± 2 kJ/mol
Reaction energy: 157 ± 2 kJ/mol

Reactant: C#CC(Cl)CCc1ccc(Cl)cc1
Product: ClC1=C=C[C@@H]2C=C(Cl)C=C[C@H]2CC1
Barrier: 269 ± 4 kJ/mol
Reaction energy: 121 ± 4 kJ/mol

Reactant: CCOC/C(=C/S)C(C)N
Product: C/C=C(/C=S)COCC.N
Barrier: 103 ± 3 kJ/mol
Reaction energy: 43 ± 3 kJ/mol

Reactant: CCOC/C(=C/S)C(C)N
Product: C=C(C=S)C(C)N.CCO
Barrier: 263 ± 3 kJ/mol
Reaction energy: 46 ± 3 kJ/mol

Reactant: CCOC/C(=C/S)C(C)N
Product: C=C.CC(N)/C(=C\S)CO
Barrier: 299 ± 3 kJ/mol
Reaction energy: 69 ± 3 kJ/mol

Reactant: CCOC/C(=C/S)C(C)N
Product: CCOC[C@@]1(CS)N[C@H]1C
Barrier: 311 ± 3 kJ/mol
Reaction energy: 40 ± 3 kJ/mol

Reactant: CO/N=C/C(C)Cl
Product: C=C/C=N/OC.Cl
Barrier: 229 ± 2 kJ/mol
Reaction energy: 68 ± 2 kJ/mol

Reactant: CO/N=C/C(C)Cl
Product: CC=C=NOC.Cl
Barrier: 267 ± 9 kJ/mol
Reaction energy: 139 ± 2 kJ/mol

Reactant: CO/N=C/C(C)Cl
Product: CON/C=C(\C)Cl
Barrier: 289 ± 2 kJ/mol
Reaction energy: 58 ± 2 kJ/mol

Reactant: C=CN(C)C(O)N(C)C#N
Product: C=CN(C)C=O.CN=C=N
Barrier: 104 ± 3 kJ/mol
Reaction energy: 0 ± 3 kJ/mol

Reactant: C=CN(C)C(O)N(C)C#N
Product: C=CN(C)C=O.CNC#N
Barrier: 121 ± 3 kJ/mol
Reaction energy: -15 ± 3 kJ/mol

Reactant: C=CN(C)C(O)N(C)C#N
Product: C/C=N/C.CN(C#N)C=O
Barrier: 133 ± 3 kJ/mol
Reaction energy: -8 ± 3 kJ/mol

Reactant: C=CN(C)C(O)N(C)C#N
Product: C=C1C(=N)N(C)C(O)N1C
Barrier: 378 ± 3 kJ/mol
Reaction energy: -99 ± 3 kJ/mol

Reactant: N#CC1CSOS1
Product: N#CC1CSS1=O
Barrier: 107 ± 9 kJ/mol
Reaction energy: -43 ± 2 kJ/mol

Reactant: N#CC1CSOS1
Product: N#CC(C=S)[SH]=O
Barrier: 171 ± 2 kJ/mol
Reaction energy: 51 ± 2 kJ/mol

Reactant: N#CC1CSOS1
Product: C/C(C#N)=[S+]\O[S-]
Barrier: 311 ± 2 kJ/mol
Reaction energy: 175 ± 9 kJ/mol

Reactant: CC1=CC(O)N=N1
Product: CC1=NN=C(O)C1
Barrier: 97 ± 2 kJ/mol
Reaction energy: -78 ± 2 kJ/mol

Reactant: CC1=CC(O)N=N1
Product: Cc1cc(O)[nH]n1
Barrier: 108 ± 2 kJ/mol
Reaction energy: -124 ± 2 kJ/mol

Reactant: CC1=CC(O)N=N1
Product: CC(/C=C\O)=[N+]=[N-]
Barrier: 170 ± 9 kJ/mol
Reaction energy: 48 ± 2 kJ/mol

Reactant: CC1=CC(O)N=N1
Product: CC1=NN=CC1O
Barrier: 212 ± 2 kJ/mol
Reaction energy: -7 ± 2 kJ/mol

Reactant: CCS[C@@](C)(N)[C@@H](F)OC
Product: C=C(N)C(F)OC.CCS
Barrier: 241 ± 3 kJ/mol
Reaction energy: 87 ± 3 kJ/mol

Reactant: CCS[C@@](C)(N)[C@@H](F)OC
Product: CCS[C@@](N)(OC)[C@@H](C)F
Barrier: 444 ± 3 kJ/mol
Reaction energy: 16 ± 3 kJ/mol

Reactant: Cc1ccc(CCCCl)cc1
Product: C=CCc1ccc(C)cc1.Cl
Barrier: 260 ± 3 kJ/mol
Reaction energy: 85 ± 3 kJ/mol

Reactant: Cc1ccc(CCCCl)cc1
Product: C=C1C=CC(C)=CC1.C=CCl
Barrier: 325 ± 3 kJ/mol
Reaction energy: 241 ± 3 kJ/mol

Reactant: Cc1ccc(CCCCl)cc1
Product: CC1=C[C@@H]2C(=CC1)CC[C@H]2Cl
Barrier: 415 ± 3 kJ/mol
Reaction energy: 72 ± 3 kJ/mol

Reactant: CC1=C2CC(F)(CO1)O2
Product: C=C=C(C)OCC(=O)F
Barrier: 115 ± 3 kJ/mol
Reaction energy: -188 ± 3 kJ/mol

Reactant: C1=NN2OC=C2C1.CBC
Product: C[BH-](C)[N+]1=CCC(C=O)=N1
Barrier: 16 ± 3 kJ/mol
Reaction energy: -394 ± 3 kJ/mol